Easiest reactions found, calculated (electronic energies, gas phase; reactants and products apart; closed-shell steps only)

Reactant: CC1SC=C1Cl.COC(C)CS
Product: C=C(Cl)C(C)S[SH+][CH-]C(C)OC
Barrier: 299 ± 9 kJ/mol
Reaction energy: 87 ± 4 kJ/mol

Reactant: CC1SC=C1Cl.COC(C)CS
Product: CO[C@@](C)(CS)[C@@H]1S[C@H](C)[C@H]1Cl
Barrier: 375 ± 4 kJ/mol
Reaction energy: -118 ± 4 kJ/mol

* * *

Reactant: CC1=C([SiH3])[C@@]1(C)[C@H](N)O
Product: CC1=C([SiH3])C1(C)C=O.N
Barrier: 181 ± 3 kJ/mol
Reaction energy: 29 ± 3 kJ/mol

* * *

Reactant: Cn1osn(S)cc1N.FC1(F)[C@@H]2S[C@@H]21
Product: C[N+]1(C2C([S-])C2(F)F)OSN(S)C=C1N
Barrier: 141 ± 4 kJ/mol
Reaction energy: 27 ± 4 kJ/mol